Calculated reactions, lowest barriers found (gas phase, no zero-point energy; relative to separate molecules; from a machine-learned potential, ±0.6 kcal/mol)

C#[N+][O-].C=C(C)CC#N

| product | barrier (kcal/mol) | reaction energy (kcal/mol) | kind |
|---|---|---|---|
| CC1(CC#N)CC=NO1 | 12.0 | -48.5 | [3+2] cycloaddition |
| C=C(C)Cc1ncno1 | 15.4 | -53.0 | [3+2] cycloaddition |
| C=C(CC#N)C/C=N\O | 47.7 | -32.5 | addition |
| CC(C)(C#[N+][O-])CC#N | 50.8 | -26.7 | addition |